Loss of isocyanic acid, calculated (electronic energies, gas phase; products apart; closed-shell steps only; machine-learned potential, ±3 kJ/mol)

barrier, reaction energy in kJ/mol
NC(=O)C(=S)C1CCO1 → N=C=O.S=CC1CCO1: 347, 82
C=C1COC1(Br)C(N)=O → CC1=C(Br)OC1.N=C=O: 281, 82
C/C=C(/C(N)=O)C(C)C → C/C=C\C(C)C.N=C=O: 311, 74
C=COCCN=C=O → C=COC=C.N=C=O: 339, 75
CC(=S)N(C)NC=O → C/N=C(/C)S.N=C=O: 295, -33
C#CB1NC1C(=O)OC#N → C#C[B-]1=NC1C#[O+].N=C=O: 120, 80